Easiest reactions found, calculated (gas phase, no zero-point energy; reactants and products apart; from a machine-learned potential, ±0.8 kcal/mol)

reactant: Cl.N#CCCC(=O)OP(=O)(O)O
product: N#CCCC(O)(Cl)OP(=O)(O)O
barrier: 22.4 kcal/mol
reaction energy: +3.8 kcal/mol

reactant: Cl.N#CCCC(=O)OP(=O)(O)O
product: N#CCCC(=O)Cl.O=P(O)(O)O
barrier: 36.0 kcal/mol
reaction energy: +5.3 kcal/mol

reactant: Cl.N#CCCC(=O)OP(=O)(O)O
product: CCC#N.O=C(Cl)OP(=O)(O)O
barrier: 76.2 kcal/mol
reaction energy: +10.8 kcal/mol